[1,3] hydrogen shift, calculated (gas phase, electronic energies; closed-shell steps only)

reaction energy in kcal/mol
O=CCF>>O/C=C/F  +10.3 ± 0.3
CC(=O)CC(=O)CN>>CC(=O)C/C(O)=C\N  +9.3 ± 0.6
N#CCC(=O)CC1CO1>>N#CC/C(O)=C\C1CO1  +11.1 ± 0.6
Fc1ccc(C/C=C/c2cccs2)cc1>>Fc1ccc(/C=C/Cc2cccs2)cc1  +0.8 ± 1.1
CCCC=O>>CC/C=C/O  +8.6 ± 0.2
COC(=O)CC(=O)C1CCC1>>COC(=O)/C=C(/O)C1CCC1  +6.6 ± 0.4
CS(=O)C/C=C/CCl>>C[S+](O)[CH-]/C=C/CCl  +22.7 ± 0.6
CC(=O)C1(C)COPC1>>C=C(O)C1(C)COPC1  +11.3 ± 0.6
CC(=O)[Si](C)(C)C>>C=C(O)[Si](C)(C)C  +5.6 ± 0.5
C/C(=N\O)C1(C)CCC1>>CC(N=O)C1(C)CCC1  +18.3 ± 0.6